Loss of hydrogen, calculated (gas phase, electronic energies; products apart; closed-shell steps only; ±0.5 kcal/mol)

barrier, reaction energy in kcal/mol
BSCCC=C | C=CC1BSC1.[H][H] | 54.8 | 25.1
O=CN=C1CCC1 | O=C=NC1=CCC1.[H][H] | 58.5 | 21.7
CC(C#CO)NS | CC(=C=C=O)NS.[H][H] | 72.4 | 3.2
CB(C)C[SiH3] | CB(C)C=[SiH2].[H][H] | 79.0 | 51.0
CC1=C(F)CPO1 | Cc1opcc1F.[H][H] | 83.3 | 13.7
CB(C)CCO | CB(C)CC=O.[H][H] | 89.7 | 21.9
CC(C)(CS)OCN | CC(C)(C=S)OCN.[H][H] | 90.1 | 35.3
CB(C)CC(C)C | CB(C)C=C(C)C.[H][H] | 95.0 | 31.0
CC/C(=C\Cl)CO | CC/C(C=O)=C\Cl.[H][H] | 95.1 | 20.8
C=NCNCCO | C=NCNCC=O.[H][H] | 96.7 | 28.0
C=C1CCNC1(C)C | C=C1CC=NC1(C)C.[H][H] | 103.5 | 24.7
CC(CN)/C(Cl)=C/Cl | CC(C=N)/C(Cl)=C/Cl.[H][H] | 109.5 | 31.9